Computed reactant, transition state and product (electronic energies, gas phase; ±3 kJ/mol)

CC(C)C(CO)NCBr → C=[NH+]C(CO)C(C)C.[Br-] (dissociation)

Reactant (Å):
C -0.491 2.273 0.291
C -0.674 0.791 0.607
C -0.320 0.545 2.072
C 0.149 -0.119 -0.313
C 0.006 0.254 -1.778
O 0.809 -0.640 -2.540
N -0.276 -1.506 -0.127
C 0.688 -2.505 -0.204
Br 2.051 -2.485 1.328
H -1.003 2.875 1.041
H 0.567 2.543 0.316
H -0.892 2.547 -0.682
H -1.729 0.536 0.449
H -0.977 1.124 2.720
H 0.708 0.857 2.264
H -0.396 -0.501 2.362
H 1.207 -0.025 -0.037
H 0.340 1.280 -1.936
H -1.047 0.170 -2.064
H 0.662 -0.460 -3.469
H -0.884 -1.620 0.670
H 0.262 -3.496 -0.112
H 1.319 -2.397 -1.074

Transition state (Å), 78 kJ/mol above it:
C -0.340 2.284 0.280
C -0.410 0.794 0.605
C 0.324 0.501 1.908
C 0.176 -0.034 -0.545
C -0.499 0.209 -1.883
O 0.119 -0.645 -2.827
N 0.069 -1.464 -0.265
C 1.018 -2.246 0.094
Br -0.485 -3.139 2.373
H -0.662 2.860 1.146
H 0.687 2.578 0.053
H -0.972 2.571 -0.560
H -1.460 0.504 0.723
H -0.080 1.124 2.704
H 1.386 0.743 1.806
H 0.219 -0.539 2.217
H 1.243 0.179 -0.644
H -0.378 1.255 -2.159
H -1.570 -0.004 -1.793
H -0.277 -0.496 -3.687
H -0.864 -1.865 -0.203
H 0.816 -3.288 0.261
H 2.016 -1.838 0.179

Product (Å), at 25 kJ/mol:
C -0.268 2.312 0.378
C -0.342 0.824 0.704
C 0.352 0.542 2.031
C 0.284 -0.003 -0.422
C -0.508 0.038 -1.721
O 0.246 -0.663 -2.699
N 0.326 -1.407 -0.030
C 1.288 -2.194 -0.263
Br -2.315 -2.499 0.844
H -0.660 2.888 1.214
H 0.766 2.621 0.218
H -0.846 2.581 -0.505
H -1.387 0.516 0.791
H -0.076 1.168 2.812
H 1.419 0.770 1.967
H 0.231 -0.495 2.341
H 1.310 0.325 -0.616
H -0.651 1.075 -2.021
H -1.481 -0.428 -1.551
H -0.356 -1.035 -3.343
H -0.626 -1.828 0.369
H 1.170 -3.235 0.011
H 2.198 -1.834 -0.726

Changing bonds at start, saddle and product (Å; atoms numbered as listed): C8–Br9 2.05, 2.87, 3.78


O=C(O)Cn1cccc1 → O=C(O)CC1C=CC=N1 ([1,5] shift of a group)

Reactant (Å):
N 0.083 0.165 0.506
C 0.071 -1.003 1.223
C 1.363 -1.454 1.325
C 2.190 -0.530 0.630
C 1.372 0.451 0.129
C -1.085 0.892 0.080
C -1.606 0.338 -1.235
O -2.207 -0.695 -1.346
O -1.292 1.134 -2.274
H -0.856 -1.411 1.586
H 1.679 -2.341 1.846
H 3.259 -0.574 0.519
H 1.590 1.327 -0.456
H -0.837 1.944 -0.024
H -1.868 0.774 0.825
H -1.626 0.693 -3.067

Transition state (Å), 250 kJ/mol above it:
N -0.198 0.694 1.439
C -0.176 -0.565 1.907
C 0.839 -1.318 1.304
C 1.464 -0.504 0.358
C 0.805 0.721 0.422
C -1.084 0.890 -0.281
C -0.802 0.023 -1.455
O -1.188 -1.113 -1.564
O -0.076 0.651 -2.408
H -0.888 -0.885 2.650
H 1.098 -2.336 1.545
H 2.276 -0.762 -0.298
H 1.128 1.668 0.025
H -1.032 1.952 -0.474
H -1.995 0.585 0.207
H 0.055 0.006 -3.112

Product (Å), at 25 kJ/mol:
N -0.302 0.773 1.719
C -0.064 -0.249 2.464
C 0.613 -1.348 1.767
C 0.790 -0.937 0.503
C 0.222 0.447 0.393
C -0.903 0.577 -0.635
C -0.418 0.300 -2.030
O -0.787 -0.597 -2.740
O 0.521 1.192 -2.417
H -0.357 -0.258 3.506
H 0.893 -2.294 2.201
H 1.241 -1.484 -0.310
H 1.003 1.174 0.155
H -1.296 1.591 -0.588
H -1.699 -0.128 -0.406
H 0.767 0.951 -3.319

Changing bonds at start, saddle and product (Å; atoms numbered as listed): N1–C6 1.44, 1.94, 2.44; C5–C6 2.50, 2.02, 1.53